Easiest reactions found, calculated (electronic energies, gas phase; from a machine-learned potential, ±0.8 kcal/mol)

From C[SiH](C)/N=C\C(=C/Cl)N=C=N

| product | barrier (kcal/mol) | reaction energy (kcal/mol) | kind |
|---|---|---|---|
| C[Si]1(C)N=C/C(=N/C=N)C1Cl | 46.1 | -22.7 |  |